[R]CC#N with imidazole ([4+2] cycloaddition): calculated barriers against R (gas phase, electronic energies; relative to separate molecules; lowest routes found; from a machine-learned potential, ±0.7 kcal/mol)

R = dihydroxyboryl: N#CCB(O)O.c1c[nH]cn1 → OB(O)CC1=N[C@H]2C=N[C@@H]1N2

| R | barrier relative to R = H (kcal/mol) | reaction energy (kcal/mol) |
|---|---|---|
| allyl | -0.5 | 23.5 |
| H | 0.0 | 23.9 |
| dihydroxyboryl | -0.9 | 21.9 |
| cyano | -5.3 | 17.6 |
| methylthio | -0.4 | 19.8 |
| fluoromethyl | -0.9 | 22.2 |
(R = H: 40.4 kcal/mol)